Isomers, calculated energies in kcal/mol (gas phase, electronic energies; best shapes found; machine-learned potential)

CC(C)=C(C)CC(N)OC=O < C=C(C)C(C)(CC(N)=O)OC < C=C(C)[C@]1(C)C[C@H](N)OCO1 < C=C(C)C(C)(CC=N)OCO < C=C(C)C(=C)CC(N)OCO
0.0, 7.5 ± 0.8, 14.0 ± 0.8, 26.2 ± 0.8, 27.7 ± 0.8

---

CC1=CCCC=C1O < C[C@@H]1C(=O)C[C@H]2C[C@H]21 < CC1=CC=CCC1O < CC1=CCC=CC1O < CC1=C(O)C[C@H]2C[C@@H]12 < CC(=C=O)[C@@H]1C[C@@H]1C
0.0, 0.9 ± 0.3, 1.7 ± 0.3, 3.1 ± 0.3, 11.5 ± 0.3, 23.5 ± 0.3